Computed reactions, easiest found (gas phase, no zero-point energy; products apart; machine-learned potential)

reaction, barrier, reaction energy (kcal/mol)
BCC(N)(C#CC)OCO >> BCC(N)=C=CC.O=CO  40.5 ± 0.7  -5.9 ± 0.7
BCC(N)(C#CC)OCO >> BCC(=N)C#CC.OCO  48.0 ± 0.7  10.9 ± 0.7
BCC(N)(C#CC)OCO >> BCC(N)(O)C#CC.C=O  50.6 ± 0.7  16.9 ± 0.7
BCC(N)(C#CC)OCO >> CC1=CC(N)(OCO)CB1  53.3 ± 0.7  -42.2 ± 0.7
BCC(N)(C#CC)OCO >> BCC1(N)OCO/C1=C/C  66.5 ± 0.7  -22.6 ± 0.7
BCC(N)(C#CC)OCO >> BCC1(N)C=C(C)OCO1  79.7 ± 0.8  -31.4 ± 0.7
CC1(C)OCC=NS1 >> C=CN=S.CC(C)=O  46.9 ± 0.6  34.0 ± 2.1
CC1(C)OCC=NS1 >> C=C(C)S/N=C\CO  70.9 ± 0.6  13.9 ± 0.6
CC1(C)OCC=NS1 >> CC1(C)OC[C]NS1  76.6 ± 0.6  35.3 ± 0.6
C[C@](N)(CN)[C@H](N)O >> CC(N)(C=O)CN.N  39.0 ± 0.6  14.0 ± 0.6
C[C@](N)(CN)[C@H](N)O >> CC(N)(C=N)CN.O  54.3 ± 0.6  14.8 ± 0.6
C[C@](N)(CN)[C@H](N)O >> C=C(CN)C(N)O.N  70.7 ± 0.6  23.1 ± 0.6
C[C@](N)(CN)[C@H](N)O >> CC([NH3+])(CN)[C-](N)O  71.2 ± 0.6  64.2 ± 0.6